Computed activation energies (gas phase, no zero-point energy; relative to separate molecules; closed-shell steps only; from a machine-learned potential)

# C=CC(=O)CCN(C)C

| product | barrier (kcal/mol) |
|---|---|
| C=C/C(O)=C/CN(C)C | 69 ± 1 |
| C=CC1(O)CCN(C)C1 | 79 ± 1 |
| C=CC(=O)CN(C)CC | 100 ± 1 |

# CC(=S)C1C=C1CCBr

| product | barrier (kcal/mol) |
|---|---|
| C/C(S)=C\C=C=CCBr | 38 ± 1 |
| S=C1C[C@]2(CCBr)C[C@H]12 | 54 ± 1 |
| C=C(S)C1C=C1CCBr | 59 ± 1 |
| CC(=S)CC=C=CCBr | 61 ± 2 |

# CC(P)=C=O.CPNC(C)O

| product | barrier (kcal/mol) |
|---|---|
| C[C@H](O)NP(C)[C@@](C)(P)C=O | 29 ± 1 |
| C[C@H](O)NP(C)[C@](C)(P)C=O | 29 ± 1 |
| C/C(P)=C/OP(C)NC(C)O | 35 ± 1 |